Calculated reaction energies (electronic energies, gas phase; reactants and products apart; ±3 kJ/mol)

C=C(OCO)N(O)CC

| product | reaction energy (kJ/mol) |
|---|---|
| C=O.CCN(O)C(C)=O | -46 |
| C=C(O)N(O)CC.C=O | 59 |
| C=C(/N=C\C)OCO.O | -99 |

---

C[C-]1[S+]2OC12F.S/C=N\OCCl

| product | reaction energy (kJ/mol) |
|---|---|
| C[C@@H]1SO[C@@]1(F)S/C=N\OCCl | -113 |